Calculated reactions (electronic energies, gas phase; relative to separate molecules; closed-shell steps only)

N#C[C@H]1C[C@H](Cl)CC1=C=O
- N#CC1=CCC(Cl)C1.[C-]#[O+]: barrier 71.7 ± 0.7 kcal/mol
- O=C1N=CC2=C1CC(Cl)C2: barrier 75.5 ± 0.7 kcal/mol
- O=C=C1C[C@@H](Cl)C[C@@]12C=N2: barrier 77.8 ± 2.1 kcal/mol

---

C=CSB1CC1=C
- C=C1CCC2SB12: barrier 55.4 ± 2.1 kcal/mol
- C1=C2CCCSB12: barrier 74.5 ± 0.5 kcal/mol

---

COP1COC(C)(O)C(C)=N1
- COP(CO)#[N+]/C(C)=C(\C)[O-]: barrier 43.1 ± 0.8 kcal/mol
- COP(CO)#[N+]/C(C)=C(/C)[O-]: barrier 45.8 ± 0.8 kcal/mol
- C=O.C[C@H]1N=PCO[C@@]1(C)O: barrier 49.2 ± 0.8 kcal/mol
- C=C1NP(OC)COC1(C)O: barrier 64.4 ± 0.8 kcal/mol
- C=C1OCP(OC)N=C1C.O: barrier 68.6 ± 0.8 kcal/mol
- C/C=N/P(COC(C)=O)OC: barrier 76.8 ± 0.8 kcal/mol
- C.COP1#[N+]C(C)=C([O-])OC1: barrier 85.0 ± 0.8 kcal/mol

---

[BH3-]C(C)[N+]#N
- BCC.N#N: barrier 2.4 ± 0.3 kcal/mol

---

C=C1[C@H]2OOC[C@@]12C
- C=C(C=O)C(C)C=O: barrier 17.7 ± 0.4 kcal/mol
- C=C(C=O)C1(C)CO1: barrier 19.4 ± 2.0 kcal/mol
- C=C=C(C)C=O.C=O: barrier 22.1 ± 2.0 kcal/mol

---

CC1=C(C(C)(C)C)OCC1
- CC(C)(C)[C@]12C[C@H]1CCO2: barrier 77.1 ± 0.4 kcal/mol
- C/C(=C\C(C)(C)C)CC=O: barrier 99.1 ± 2.0 kcal/mol
- C=C=C(OCC)C(C)(C)C: barrier 117.3 ± 0.4 kcal/mol

---

CC1CSN1N.O/C=C1/CCS1
- CC1CSN1N.O=CC1CCS1: barrier 26.6 ± 0.9 kcal/mol

---

CC[C@H]1CO[C@H](O)[C@H]1C
- CC[C@@H](CO)[C@H](C)C=O: barrier 46.3 ± 0.4 kcal/mol
- CCC(CC)COC=O: barrier 84.3 ± 0.4 kcal/mol
- C=C(CC)C(C)C(O)O: barrier 87.1 ± 0.4 kcal/mol
- CC[C@@H](C)[C@H](C)C(=O)O: barrier 89.0 ± 2.1 kcal/mol